Calculated reaction energies (electronic energies, gas phase; relative to separate molecules; products apart, ions in contact; closed-shell steps only; machine-learned potential)

{
 "reactant": "C=CNC(=C=O)S/C(C)=C/F",
 "reactions_kcal_mol": [
  {
   "product": "C/C(=C\\F)SC1=C([O-])CC=[NH+]1",
   "reaction_energy": -10.3,
   "error": 0.8,
   "type": "ring closure (ring of 5)"
  },
  {
   "product": "C=C/N=C1\\SC(C)(CF)C1=O",
   "reaction_energy": -22.4,
   "error": 0.8
  },
  {
   "product": "C[C@H]1SC(=C=O)N=CC[C@@H]1F",
   "reaction_energy": -21.9,
   "error": 0.8
  }
 ]
}


{
 "reactant": "FC1CN1S.O=c1[nH]cc(O)o1",
 "reactions_kcal_mol": [
  {
   "product": "FC1CN1S.O=C1CNC(=O)O1",
   "reaction_energy": -21.5,
   "error": 0.8
  },
  {
   "product": "O=C1N[C@H](SN2C[C@H]2F)[C@@H](O)O1",
   "reaction_energy": -24.3,
   "error": 0.8,
   "type": "addition"
  },
  {
   "product": "OC1=CN[C@](O)([C@H]2[C@@H](F)N2S)O1",
   "reaction_energy": 5.5,
   "error": 0.8,
   "type": "addition"
  }
 ]
}


{
 "reactant": "NCOC=C=S.Nc1ncoc1N",
 "reactions_kcal_mol": [
  {
   "product": "NCO/C=C1/S[C@]2(N)O[C@H]1N=C2N",
   "reaction_energy": -35.0,
   "error": 0.9,
   "type": "[4+2] cycloaddition"
  },
  {
   "product": "NCO/C=C(/[S-])C1(N)N=COC1=[NH2+]",
   "reaction_energy": -4.6,
   "error": 0.9,
   "type": "addition"
  },
  {
   "product": "NCO/C=C\\SNc1ocnc1N",
   "reaction_energy": -18.0,
   "error": 0.9,
   "type": "addition"
  },
  {
   "product": "N=C1N=COC1=[NH2+].NCO/C=C\\[S-]",
   "reaction_energy": 5.6,
   "error": 2.2,
   "type": "hydrogen transfer between molecules"
  },
  {
   "product": "NC1=C(N)OC(NCOC=C=S)N1",
   "reaction_energy": 6.9,
   "error": 0.9,
   "type": "addition"
  }
 ]
}


{
 "reactant": "CC[C@]1(OC)[C@@H]2C[C@@]21O",
 "reactions_kcal_mol": [
  {
   "product": "CCC1=CCC1=O.CO",
   "reaction_energy": -21.4,
   "error": 0.4,
   "type": "loss of methanol"
  },
  {
   "product": "C=C(O)/C=C(/CC)OC",
   "reaction_energy": -37.2,
   "error": 0.4
  },
  {
   "product": "CC/C(=C\\CC=O)OC",
   "reaction_energy": -39.2,
   "error": 0.4
  }
 ]
}


{
 "reactant": "C=C(CC(=N)C=O)/C(C)=C/C",
 "reactions_kcal_mol": [
  {
   "product": "CC1=C2CO[C@H](C(=N)C2)[C@@H]1C",
   "reaction_energy": 36.2,
   "error": 0.8
  },
  {
   "product": "C=C1C=C(C=O)N[C@H](C)[C@H]1C",
   "reaction_energy": -21.6,
   "error": 0.8
  }
 ]
}


{
 "reactant": "C=C(F)C1CCCC(=O)S1",
 "reactions_kcal_mol": [
  {
   "product": "F/C1=C\\CCCC(=S)OC1",
   "reaction_energy": 33.3,
   "error": 0.7,
   "type": "[3,3] sigmatropic shift"
  },
  {
   "product": "C=C(F)/C=C/CCC(O)=S",
   "reaction_energy": 14.8,
   "error": 0.7
  },
  {
   "product": "C=C(F)C1CCC=C(O)S1",
   "reaction_energy": 15.5,
   "error": 0.7,
   "type": "[1,3] hydrogen shift"
  },
  {
   "product": "C=C(F)C(=S)CCCC=O",
   "reaction_energy": 23.6,
   "error": 0.7
  },
  {
   "product": "C=C=C1CCCC(=O)S1.F",
   "reaction_energy": 23.4,
   "error": 0.7,
   "type": "loss of hydrogen fluoride"
  }
 ]
}